Calculated reactions (electronic energies, gas phase; relative to separate molecules; from a machine-learned potential)

# CCC(=O)C(=O)N(C)CS
→ CCC1(O)SCN(C)C1=O: Ea = 1.70 ± 0.03 eV
→ CCC(=O)C(=O)[NH+](C)C[S-]: Ea = 2.00 ± 0.03 eV  ([1,3] hydrogen shift)
→ C=S.CCC(=O)C(=O)NC: Ea = 2.01 ± 0.03 eV
→ CC.CN1CSC(=O)C1=O: Ea = 3.03 ± 0.03 eV  (loss of ethane)
→ C=C.CN(CS)C(=O)C=O: Ea = 3.40 ± 0.03 eV  (loss of ethylene)

---

# O=C1CC2=CSC2O1
→ O=C1CC(C=S)=CO1: Ea = 0.61 ± 0.02 eV  (ring opening)
→ OC1=CC2=CSC2O1: Ea = 3.45 ± 0.03 eV  ([1,3] hydrogen shift)

---

# OC1O/C1=C/Cl
→ O=C/C(O)=C\Cl: Ea = 0.81 ± 0.02 eV
→ O=CC(=O)CCl: Ea = 1.16 ± 0.02 eV
→ O=C/C(O)=C/Cl: Ea = 2.91 ± 0.02 eV

---

# CN1COC(F)(Cl)CN1S
→ C[NH+]1COC(F)(Cl)CN1[S-]: Ea = 1.54 ± 0.03 eV  ([1,3] hydrogen shift)
→ CN1COC(F)=CN1S.Cl: Ea = 1.86 ± 0.03 eV  (loss of hydrogen chloride)
→ CN1COC(F)(Cl)C=N1.S: Ea = 2.22 ± 0.09 eV  (loss of hydrogen sulfide)
→ CN1COC(Cl)=CN1S.F: Ea = 2.87 ± 0.03 eV  (loss of hydrogen fluoride)
→ C[NH+]1COC(F)(Cl)[CH-]N1S: Ea = 3.04 ± 0.03 eV  (hydrogen shift)
→ CN(CO)N(S)/C=C(\F)Cl: Ea = 4.06 ± 0.03 eV

---

# C/[NH+]=C/[BH-](C)Cl.CC(C)(N)C=O
→ C[BH-](Cl)/C=[N+](/C)C(O)C(C)(C)N: Ea = 2.04 ± 0.04 eV  (addition)

---

# C=C=C/C(N)=C\CN
→ C=C1[CH-]C(N)=CC[NH2+]1: Ea = 1.06 ± 0.02 eV  (ring closure (ring of 6))
→ C=C=CC(=N)C=C.N: Ea = 2.72 ± 0.02 eV  (loss of ammonia)
→ C#C/C=C(\N)CCN: Ea = 3.27 ± 0.02 eV  ([1,5] hydrogen shift)